Isomers by computed energy, kcal/mol (gas phase, no zero-point energy; best shapes found; from a machine-learned potential, ±0.7 kcal/mol)

N=CC1CNCC=C1C=O < C[C@H]1N=C[C@@H](C=N)[C@H]1C=O < C=CC1=CO[C@@H](N)[C@H]1C=N < N=C/C=C\NC/C=C\C=O < C[C@H]1[C@H](C=O)C1(C=N)C=N < C=C[C@H](C=O)C(C=N)C=N < N=CC(C=N)C1=CCOC1 < C=C/C(=C\[O-])C(C=N)C=[NH2+]
0.0, 2.2, 9.1, 13.3, 16.7, 17.6, 19.0, 53.1

---

CC[C@H]1[C@@H]2C[C@@H](CN2)N1C < CC[C@H]1C=NC[C@H](C)N1C < C=CC/N=C\C(CC)NC < CCC1C=N[CH-]C(C)[NH+]1C
0.0, 2.4, 23.5, 51.2

---

CCC(CCl)CC=O < CC[C@@H](C)[C@H](Cl)C=O < CC[C@H]1C[C@@H](O)[C@H]1Cl
0.0, 1.5, 10.8

---

CCCNC(=O)NOC < CCCOC(=N)NOC < CCCO/C(N)=N\OC < CCC[OH+]C(=N)[N-]OC
0.0, 19.5, 20.9, 69.8